Substituent effects on [R]CC(=N)N, calculated (gas phase, no zero-point energy; products apart; closed-shell steps only; lowest routes found)

R = difluoromethyl: N=C(N)CC(F)F → CC(F)F.N#CN

barrier, reaction energy (kJ/mol)
- hydroxy  412 ± 1  +93 ± 2
- 4-aminophenyl  427 ± 3  +82 ± 3
- silyl  427 ± 2  +72 ± 2
- difluoromethyl  433 ± 2  +70 ± 2
- H  443 ± 1  +70 ± 1
- fluoromethyl  444 ± 2  +76 ± 2